Lowest calculated barriers found (gas phase, electronic energies; products apart)

reactant: C=C=C(C(=O)Cl)C(=O)N=C
product: C=C1C(C(=O)Cl)=C([O-])[N+]1=C
reaction energy: -0.09 ± 0.03 eV
barrier: 1.12 ± 0.03 eV

reactant: C=C=C(C(=O)Cl)C(=O)N=C
product: O=C=NCCC#CC(=O)Cl
reaction energy: -0.56 ± 0.03 eV
barrier: 1.37 ± 0.03 eV

reactant: C=C=C(C(=O)Cl)C(=O)N=C
product: C=C=C=C(Cl)OCN=C=O
reaction energy: +0.80 ± 0.03 eV
barrier: 1.70 ± 0.03 eV

reactant: C=C=C(C(=O)Cl)C(=O)N=C
product: C#C/C(C(=O)Cl)=C(\O)N=C
reaction energy: +0.30 ± 0.03 eV
barrier: 1.77 ± 0.03 eV

reactant: C=C=C(C(=O)Cl)C(=O)N=C
product: C#C/C(C(=O)N=C)=C(\O)Cl
reaction energy: +0.60 ± 0.03 eV
barrier: 1.98 ± 0.03 eV

reactant: C=C=C(C(=O)Cl)C(=O)N=C
product: C#C/C(C(=O)Cl)=C(/[O-])[NH+]=C
reaction energy: +0.71 ± 0.03 eV
barrier: 2.04 ± 0.03 eV

reactant: C=C=C(C(=O)Cl)C(=O)N=C
product: C#CC(=C=O)C(=O)N=C.Cl
reaction energy: +0.88 ± 0.03 eV
barrier: 2.09 ± 0.03 eV

---

reactant: C=N/C(N)=C(/C)N(S)CC
product: CC/N=C(C)\C(N)=N/CS
reaction energy: -1.15 ± 0.03 eV
barrier: 1.43 ± 0.03 eV

reactant: C=N/C(N)=C(/C)N(S)CC
product: CCC/N=C(N)\C(C)=N/S
reaction energy: -1.03 ± 0.03 eV
barrier: 2.68 ± 0.03 eV

---

reactant: O=C=NC1=CCC(F)S1
product: O=C1N=C2S[C@@H](F)C[C@@H]12
reaction energy: +1.21 ± 0.03 eV
barrier: 1.96 ± 0.03 eV

reactant: O=C=NC1=CCC(F)S1
product: O=C=NC(=S)[C@@H]1C[C@H]1F
reaction energy: +0.84 ± 0.03 eV
barrier: 2.95 ± 0.09 eV

reactant: O=C=NC1=CCC(F)S1
product: O=C=NC(=S)/C=C\CF
reaction energy: +0.59 ± 0.03 eV
barrier: 3.07 ± 0.03 eV

reactant: O=C=NC1=CCC(F)S1
product: O=C=NC(=S)C/C=C/F
reaction energy: +0.65 ± 0.03 eV
barrier: 3.18 ± 0.04 eV

reactant: O=C=NC1=CCC(F)S1
product: OC1=N[C@@]12C=C[C@@H](F)S2
reaction energy: +1.87 ± 0.03 eV
barrier: 3.95 ± 0.03 eV

reactant: O=C=NC1=CCC(F)S1
product: O=C/N=C1\C=CC(F)S1
reaction energy: +0.51 ± 0.03 eV
barrier: 3.99 ± 0.03 eV

---

reactant: CO/C(=C\C(N)Cl)C(F)=C=S
product: COC(/C=C/N)=C(\F)[C]SCl
reaction energy: -0.08 ± 0.03 eV
barrier: 0.63 ± 0.03 eV

reactant: CO/C(=C\C(N)Cl)C(F)=C=S
product: COC1=C(F)C(=S)[C@@H]1[C@@H](N)Cl
reaction energy: -0.65 ± 0.03 eV
barrier: 0.71 ± 0.03 eV

reactant: CO/C(=C\C(N)Cl)C(F)=C=S
product: CO/C(=C\C=N)C(F)=C=S.Cl
reaction energy: +0.64 ± 0.03 eV
barrier: 1.02 ± 0.03 eV